Calculated reaction energies (electronic energies, gas phase; products apart; machine-learned potential, ±0.6 kcal/mol)

From CC(=C=CO)N(C)[SiH3]
* C[C-](/C=C\O)[N+](C)=[SiH2], reaction energy 13 kcal/mol  ([1,4] hydrogen shift)
* CC(=C=C[O-])[NH+](C)[SiH3], reaction energy 36 kcal/mol  ([1,5] hydrogen shift)
* C#C/C(C)=N/C.O[SiH3], reaction energy 5 kcal/mol